Easiest reactions found, calculated (electronic energies, gas phase; products apart, ions in contact; closed-shell steps only)

From COC[n+]1ccccc1-c1ccco1

| product | reaction energy (kcal/mol) | barrier (kcal/mol) | kind |
|---|---|---|---|
| C=O.C[n+]1ccccc1-c1ccco1 | +2.5 ± 1.0 | 78.3 ± 1.0 | loss of formaldehyde |
| CO[C@H]1[C@@H]2C=CC(=C3C=CC=CN31)[OH+]2 | +75.4 ± 1.0 | 120.0 ± 1.0 |  |

* * *

From CC1=[O+]CC=[BH-]1

| product | reaction energy (kcal/mol) | barrier (kcal/mol) | kind |
|---|---|---|---|
| C=CBC(C)=O | -3.2 ± 0.5 | 23.4 ± 0.4 | ring opening |
| CC1=[BH-]CC=[O+]1 | +15.1 ± 0.4 | 30.7 ± 0.4 | [1,5] hydrogen shift |

* * *

From CCC1=C(CSC)[SiH2]OC1

| product | reaction energy (kcal/mol) | barrier (kcal/mol) | kind |
|---|---|---|---|
| C=C1[SiH2]OCC1CC.C=S | +34.6 ± 0.7 | 47.1 ± 0.7 |  |
| C=C1[SiH2]OC=C1CC.CS | +21.6 ± 0.7 | 75.8 ± 0.7 | loss of methanethiol |
| CC[C@]12CO[SiH2][C@@H]1CSC2 | -7.6 ± 0.7 | 87.9 ± 0.7 |  |